Lowest calculated barriers found (gas phase, no zero-point energy; reactants and products apart; ±0.6 kcal/mol)

product, reaction energy, barrier (kcal/mol)

C/C(N)=N/C1CCC1
CCC/C=N/C(C)=N	-4.7	45.6
CCC/C=N\C(C)=N	-3.2	53.3
C=C(N)NC1CCC1	9.1	62.9
C=CCC/N=C(/C)N	-1.9	72.1
C=C=NC1CCC1.N	34.8	81.3
C.N=C=NC1CCC1	20.8	101.9

* * *

CC#CN(C)O.C[C@@H]1N[C@H](C)S1
CC=C=[N+](C)[O-].C[C@@H]1N[C@H](C)S1	2.5	21.3